Loss of acetaldehyde, calculated barrier and reaction energy (gas phase, no zero-point energy; products apart; closed-shell steps only)

barrier, reaction energy in kcal/mol
C=COC(=C)C(F)Cl>>C=C=C(F)Cl.CC=O  71.3 ± 0.6  26.3 ± 0.6
C=CO[C@@](C)(C=C)[C@H](C)OP>>C=C=C(C)C(C)OP.CC=O  55.0 ± 0.8  15.9 ± 0.8
CC(=O)OBCCl>>CC=O.O=BCCl  49.4 ± 0.5  13.1 ± 0.5
CC(O)N1OC(Cl)=C1N[SiH2]Cl>>CC=O.Cl[SiH2]NC1=NOC1Cl  35.8 ± 0.8  2.4 ± 0.8
CC(O)NCCS>>CC=O.NCCS  42.2 ± 0.5  13.9 ± 0.5
COC(C)N=O>>CC=O.CN=O  58.1 ± 0.4  5.7 ± 0.4
C=CO[C@@](C)(C=C)[C@H](C)OP>>C=CC(=C)C(C)OP.CC=O  41.8 ± 0.8  3.4 ± 0.8
CC(C)=C=CC(C)O>>C=C=C(C)C.CC=O  82.5 ± 0.3  15.3 ± 0.3
CCOC(C)(N)C1C=C1>>C=C/C=C(\C)N.CC=O  61.1 ± 2.1  -30.9 ± 0.6
C=COC(=C)C(F)Cl>>C#CC(F)Cl.CC=O  65.7 ± 0.6  25.2 ± 0.6
CC(O)N(C)C=O>>C/N=C/O.CC=O  27.8 ± 0.5  26.2 ± 0.5
C=C(C#CCC)OCC>>C=CC#CCC.CC=O  103.5 ± 0.4  8.0 ± 0.4